Easiest reactions found, calculated (gas phase, electronic energies; relative to separate molecules; ±1 kcal/mol)

{"reactant": "FC(Cl)=C1NN1.O=Nn1[nH][nH][nH]s1", "reactions_kcal_mol": [{"product": "ON(n1[nH][nH][nH]s1)C(F)(Cl)C1=NN1", "barrier": 32, "reaction_energy": -14, "type": "addition"}]}